Loss of water, calculated (gas phase, no zero-point energy; products apart; closed-shell steps only)

(barrier, reaction energy; kcal/mol)
NC1(O)CCCN1O → NC1=[N+]([O-])CCC1.O: 27.5 ± 0.6, 8.2 ± 0.6
CCC1COC(CO)=C(O)C1 → C=C1OCC(CC)CC1=O.O: 35.9 ± 0.5, 2.4 ± 0.4
C=C(C)CC(C)(O)O → C=C(C)CC(C)=O.O: 44.9 ± 0.3, 9.6 ± 0.3
COCC(=O)C(O)O → COCC(=O)C=O.O: 45.7 ± 0.3, 14.2 ± 0.3
C#COCC(C)(N)O → C#COCC(C)=N.O: 57.3 ± 0.6, 13.6 ± 0.6
COC1=CCOC1(C)O → C=C1OCC=C1OC.O: 62.3 ± 0.4, 15.1 ± 0.4
OC[C@H]1CO[C@H](F)P1 → C=C1COC(F)P1.O: 66.9 ± 0.6, 12.2 ± 0.6
CCCOC(C)(O)CF → CCCO/C(C)=C/F.O: 69.9 ± 0.6, 19.8 ± 0.6
C=C(C#N)[C@H](N)[C@H](C)O → C=C(C#N)/C(N)=C\C.O: 71.2 ± 0.6, 10.4 ± 0.6
C[C@@H]1[C@@H](C)S[C@@H](N)C[C@H]1O → C[C@H]1C=C[C@H](N)S[C@@H]1C.O: 73.8 ± 0.7, 14.2 ± 0.7